Isomers by computed energy, kJ/mol (gas phase, no zero-point energy; best shapes found)

isomer,energy
CC1(N)C=C(Cl)NC1=O,0
CC1(N)C=C(Cl)N=C1O,57 ± 3
CC(=O)/C(N)=C\C(=N)Cl,59 ± 3
CC1([NH3+])C=C(Cl)N=C1[O-],124 ± 3
C[C@]12C=C(Cl)N[C@@]1(O)N2,135 ± 3

isomer,energy
C=CC(=O)CCC,0
C=C(O)/C=C\CC,42 ± 1
CCCC1CC1=O,103 ± 1
C#CC(O)CCC,124 ± 1
C=C1OC1CCC,131 ± 1